Calculated relative energies of isomers, eV (gas phase, electronic energies; best shapes found; machine-learned potential)

isomer,energy
C/C=C1/CCCC1SC,0.00
C=C/C(=C\SC)CCC,0.60 ± 0.03
[CH2-][S+]1C=C(CCC)C1C,2.60 ± 0.03

isomer,energy
[OH+]=CC=C1CC1,0.00
C=C1CC1C=[OH+],0.21 ± 0.01
C#CCCC=[OH+],0.29 ± 0.01
C1=C2CCC2[OH+]1,2.15 ± 0.01